Computed barriers for different R in [R]C[Si](C)(C)Cl with ozone (electronic energies, gas phase; relative to separate molecules; lowest routes found; machine-learned potential)

R = amino: C[Si](C)(Cl)CN.O=[O+][O-] → COOO[Si](C)(Cl)CN

R,barrier / kcal/mol,reaction energy / kcal/mol
isopropenyl,34.6 ± 2.2,-62.5 ± 0.8
silyl,29.0 ± 2.1,-63.2 ± 0.6
amino,28.6 ± 2.1,-62.6 ± 0.6
fluoromethyl,33.3 ± 2.1,-63.0 ± 0.7
allyl,29.2 ± 2.1,-62.8 ± 0.8
H,29.2 ± 2.1,-63.1 ± 0.6